Ring opening, calculated (gas phase, no zero-point energy)

(barrier, reaction energy; kcal/mol)
- FC#CN1NOO1 → O=[NH+]N([O-])C#CF: 8 ± 2, -63 ± 1
- CN1C=C1S → C/N=C/[C]S: 9 ± 1, -9 ± 1
- FC#CN1NOO1 → [O-]O/[NH+]=N\C#CF: 15 ± 2, -20 ± 1
- OC1N=C(CF)NS1 → O/C=N\C(CF)=[NH+]/[S-]: 18 ± 1, +6 ± 1
- O=C1N=NC(Cl)=C2C=C12 → O=C=N/N=C(/Cl)C1=C=C1: 19 ± 1, +4 ± 1
- CP1SC1N → CP(=S)=CN: 20 ± 1, +4 ± 1
- CN(OC=O)C1SN1C → CN(/C=[N+](/C)[S-])OC=O: 21 ± 1, -1 ± 1
- CC1(C(=O)F)C=NC1=O → C/C(=C\N=C=O)C(=O)F: 22 ± 1, -27 ± 1
- C=C[C@@]1(C#N)C(C)=C[C@@]1(N)F → C=C/C(C#N)=C(C)\C=C(/N)F: 27 ± 1, -13 ± 1
- FCCSC1=CNS1 → N=CC(=S)SCCF: 28 ± 2, -24 ± 1
- Br/N=C\C1C=CC1 → C=C/C=C\C=N/Br: 30 ± 1, -14 ± 1
- CNC1=CC(C)C1 → C=C(/C=C/C)NC: 34 ± 1, -9 ± 1
- CNC1=CC(C)C1 → C=C(/C=C\C)NC: 41 ± 1, -6 ± 1
- COCC1OP1 → COC/C=[O+]\[PH-]: 41 ± 2, +30 ± 1
- C/C=C(\O)C1(N)CN1C → C=[N+](C)[C-](N)/C(O)=C/C: 42 ± 2, +21 ± 1